Loss of hydrogen chloride, calculated (gas phase, no zero-point energy; closed-shell steps only)

barrier in kcal/mol
CS(=O)(=O)OCC(O)CCl → C=C(O)COS(C)(=O)=O.Cl: 66.8 ± 0.7
CC(C)B(N)C(S)(Cl)CO → CC(C)B(N)C(=S)CO.Cl: 44.3 ± 0.7
COCN(C#[NH+])CCl → C=[N+](C#N)COC.Cl: 43.2 ± 0.6
C#C[C@@](C)(BCC)[C@](N)(F)Cl → C#CC(C)(BCC)C(=N)F.Cl: 27.0 ± 0.8
CCCC(Cl)C=O → CCCC=C=O.Cl: 77.6 ± 2.1
C[C@]1(Cl)C=N[C@](C)(O)CN1 → C=C1C=NC(C)(O)CN1.Cl: 73.2 ± 0.7